Lowest calculated barriers found (gas phase, electronic energies; reactants and products apart; closed-shell steps only)

reaction, barrier, reaction energy (kcal/mol)
CC(S)OCC=N >> CC=S.N=CCO  41.7 ± 0.5  14.1 ± 0.5
CC(S)OCC=N >> C=CN.CC(=O)S  53.4 ± 0.5  -3.9 ± 0.5
CC(S)OCC=N >> C=CS.N=CCO  67.6 ± 0.5  16.9 ± 0.5
CC(S)OCC=N >> CC=O.N=CCS  73.7 ± 0.5  5.5 ± 0.5
CC(S)OCC=N >> C.N=CCOC=S  91.2 ± 2.1  9.9 ± 0.5
C#CC12CN1C2.Cc1ncoc1Cl >> CC1=N[C@H]2C=C(C34CN3C4)[C@]1(Cl)O2  23.8 ± 0.9  -23.0 ± 0.9
C#CC12CN1C2.Cc1ncoc1Cl >> C=C1N=COC1(Cl)C(=C)C12CN1C2  38.0 ± 0.9  -29.6 ± 0.9
C#CC12CN1C2.Cc1ncoc1Cl >> CC1=N[C@H](C#CC23CN2C3)O[C@H]1Cl  43.5 ± 0.9  -11.4 ± 0.9
C[C@H]1COC=C[C@H]1N >> C=CC.N/C=C/C=O  49.8 ± 0.6  18.7 ± 0.6
C[C@H]1COC=C[C@H]1N >> C=CC.N/C=C\C=O  52.8 ± 0.6  14.5 ± 0.6
C[C@H]1COC=C[C@H]1N >> C=C(C)C(N)CC=O  72.6 ± 0.6  4.7 ± 0.6
C[C@H]1COC=C[C@H]1N >> C[C@H]1CO[C@@H]2C[C@H]1N2  75.2 ± 2.1  14.7 ± 0.6
C[C@H]1COC=C[C@H]1N >> C=C(C)C(N)/C=C\O  81.1 ± 0.6  7.2 ± 0.6
CCC(C(=O)SC)C(Br)Br >> Br.CC/C(=C\Br)C(=O)SC  57.3 ± 0.7  15.9 ± 0.7
CCC(C(=O)SC)C(Br)Br >> C=C.CS/C(O)=C\C(Br)Br  66.5 ± 0.7  46.1 ± 0.7
CCC(C(=O)SC)C(Br)Br >> CC/C(=C(\O)SC)C(Br)Br  68.0 ± 0.7  16.9 ± 0.7
CCC(C(=O)SC)C(Br)Br >> CCC(=C=O)C(Br)Br.CS  76.1 ± 0.7  37.9 ± 0.7
CCC(C(=O)SC)C(Br)Br >> C=S.CCC(C=O)C(Br)Br  122.9 ± 0.7  41.5 ± 0.7
C=CSBOCC >> CCOBCC=S  32.8 ± 0.5  13.8 ± 0.5
C=CSBOCC >> C=C.C=CSBO  68.7 ± 0.5  16.8 ± 0.5
C=CSBOCC >> C[C@H]1OBS[C@@H]1C  90.4 ± 0.6  -25.0 ± 0.5
C=C1C=C(C#CC)SN1 >> CC#Cc1cc(C)ns1  49.0 ± 0.6  -29.8 ± 0.6
C=C1C=C(C#CC)SN1 >> CC#CC(=S)/C=C1/CN1  52.8 ± 0.6  27.5 ± 0.6
C=C1C=C(C#CC)SN1 >> CC#CC(=S)C1CC1=N  55.7 ± 2.1  24.2 ± 0.6
C=C1C=C(C#CC)SN1 >> C=C1CC(C#CC)=S=N1  63.2 ± 0.6  16.1 ± 0.6
C=C1SC1(C)N.CC(C)=C1OO1 >> C=C(SOC(O)=C(C)C)C(C)=N  -3.0 ± 0.8  -88.6 ± 0.9
CC[SiH2]C(O)Cl >> CC[SiH](Cl)CO  37.5 ± 0.4  -36.3 ± 0.4
CC[SiH2]C(O)Cl >> CC[SiH2]C=O.Cl  37.9 ± 0.4  15.0 ± 0.4
CC[SiH2]C(O)Cl >> CCC(O)[SiH2]Cl  42.4 ± 0.4  -28.7 ± 0.4
C1N=N[C@H]2O[C@@H]12.C=C=NP1CC1 >> C=CN(N1N=C[C@@H]2O[C@@H]21)P1CC1  47.1 ± 0.8  -3.4 ± 0.8
C1N=N[C@H]2O[C@@H]12.C=C=NP1CC1 >> C1N=N[C@H]2O/C(=N\P3CC3)C[C@@H]12  48.2 ± 0.8  -66.0 ± 0.8
COC#CCOC >> C=C=COC.C=O  46.6 ± 0.3  1.0 ± 0.3
C=C(OCC)C(C)N=N >> C=C.CC(=O)C(C)N=N  50.1 ± 0.6  7.8 ± 0.6
C=C(OCC)C(C)N=N >> C=C(CC)OCC.N#N  56.6 ± 2.1  -54.0 ± 0.6
C=C(OCC)C(C)N=N >> C=C(OCC)/C(C)=N/N  66.3 ± 0.6  -7.9 ± 0.6
C=C(OCC)C(C)N=N >> CCOC1CNN=C1C  67.0 ± 0.6  -17.7 ± 0.6
C=C(OCC)C(C)N=N >> C#COCC.C/C=N\N  74.2 ± 0.6  44.6 ± 0.6
C/C=N/OC#N.C=CONC >> C=CON(C)C(=N)O/N=C/C  41.0 ± 0.8  -26.1 ± 0.8
C/C=N/OC#N.C=CONC >> C=CN(CCONC)OC#N  45.4 ± 0.8  -5.7 ± 0.8